Computed reactions, easiest found (gas phase, electronic energies; reactants and products apart)

reaction, barrier, reaction energy (kJ/mol)
BrC1=CCCN1.CC#CC(F)Cl>>C/C(=C\[C@@H](F)Cl)[C@H]1CCN=C1Br,110 ± 4,-201 ± 4
BrC1=CCCN1.CC#CC(F)Cl>>C/C(=C\[C@@H](F)Cl)[C@@H]1CCN=C1Br,110 ± 4,-203 ± 4
BrC1=CCCN1.CC#CC(F)Cl>>C/C=C(\[C@@H](F)Cl)[C@H]1CCN=C1Br,118 ± 4,-202 ± 4
BrC1=CCCN1.CC#CC(F)Cl>>C/C=C(/[C@@H]1CCN=C1Br)[C@@H](F)Cl,121 ± 4,-200 ± 4
BrC1=CCCN1.CC#CC(F)Cl>>C=C=C([C@@H](F)Cl)[C@@]1(Br)CCCN1,140 ± 4,-132 ± 4
BrC1=CCCN1.CC#CC(F)Cl>>C=C=C([C@@H](F)Cl)[C@]1(Br)CCCN1,170 ± 4,-124 ± 4
C=C(C#CC)O[C@@H]1O[C@@H]1C>>CC#CC(=O)CC(C)C=O,166 ± 2,-153 ± 2
C=C(C#CC)O[C@@H]1O[C@@H]1C>>C=C(C#CC)OCC(C)=O,245 ± 2,-88 ± 2
C=C(C#CC)O[C@@H]1O[C@@H]1C>>C=CC(O)OC(=C)C#CC,247 ± 2,-45 ± 2
C=C(C#CC)O[C@@H]1O[C@@H]1C>>C=C=C=C(C)C(C)OC=O,261 ± 2,-114 ± 2
C=C(C#CC)O[C@@H]1O[C@@H]1C>>C=C(C#CC)OC(=O)CC,285 ± 9,-157 ± 2
C=C(C#CC)O[C@@H]1O[C@@H]1C>>C=C=C=C=C.C[C@H]1O[C@H]1O,327 ± 2,149 ± 2
CC(C)(C)/C=C/C=O.c1ccncc1>>CC(C)(C)[C@@H]1[C@@H](C=O)[C@H]2C=C[C@@H]1N=C2,132 ± 4,5 ± 4
CC(C)(C)/C=C/C=O.c1ccncc1>>CC(C)(C)[C@@H]1[C@@H]2C=C[C@@H](N=C2)[C@H]1C=O,140 ± 4,4 ± 4